Computed reactions and their energies (gas phase, electronic energies; reactants and products apart; closed-shell steps only; from a machine-learned potential)

P[O:3][N:2]=C=[CH2:1]>>P[O:3][CH2:1]C#[N:2]
broken N2-O3; formed C1-O3
ΔE -53.5 ± 0.3 kcal/mol

* * *

CC[C@H]1[CH2:1]C=N[C@@:2]1(C)[NH2:3]>>CCC1[CH:1]=CN=[C:2]1C.[NH3:3]
broken C1-H4, C2-N3; formed N3-H4
ΔE 14.0 ± 0.6 kcal/mol

CC[C@H]1CC=N[C@@:1]1([CH3:2])[NH2:3]>>CCC1CC=N[C:1]1=[CH2:2].[NH3:3]
broken C1-N3, C2-H4; formed N3-H4
ΔE 16.9 ± 0.6 kcal/mol

CC[C@H:1]1[CH2:2]C=N[C@@:3]1(C)N>>CC[CH2:1]/[CH:2]=C\N=[C:3](/C)N
broken C1-C3, C2-H4; formed C1-H4
ΔE 8.1 ± 0.6 kcal/mol

CC[C@H:1]1CC=N[C@@:2]1(C)[NH2:3]>>CC[CH2:1]C/C=N\[C:2](C)=[NH:3]
broken C1-C2, N3-H4; formed C1-H4
ΔE 12.0 ± 0.6 kcal/mol

* * *

CC(Cl)O[CH:2]=[NH:3].CCB(CC)[OH:1]>>CCB(CC)[O:1][C@H:2](O[C@@H](C)Cl)[NH2:3]
broken O1-H4; formed O1-C2, H4-N3
ΔE -8.4 ± 0.8 kcal/mol

CC(Cl)[O:2][CH:3]=N.CCB(CC)[OH:1]>>CC(Cl)[OH:2].CCB(CC)[O:1][CH:3]=N
broken O1-H4, O2-C3; formed O1-C3, H4-O2
ΔE 5.7 ± 0.8 kcal/mol

* * *

C=N[CH2:1][S:2][S:3]C(C)=[NH:4]>>C=N[CH:1]=[S:2].CC(=[S:3])[NH2:4]
broken C1-H5, S2-S3; formed N4-H5
ΔE 15.3 ± 0.6 kcal/mol

C(SSC([CH3:3])=[NH:4])[N:2]=[CH2:1]>>C1SSC(=[CH2:3])[NH:4][CH2:1][NH:2]1
broken C3-H5; formed C1-N4, N2-H5
ΔE 0.2 ± 0.6 kcal/mol

* * *

C[CH:2](C)C#CC(N)=[CH2:1]>>C[C:2](C)=C=C=C(N)[CH3:1]
broken C2-H3; formed C1-H3
ΔE 4.8 ± 0.6 kcal/mol

CC([C:2]#CC(N)=[CH2:1])[CH3:3]>>CC1[C:2](=C=C(N)[CH3:1])[CH2:3]1
broken C3-H4; formed C1-H4, C2-C3
ΔE 19.0 ± 0.6 kcal/mol

C=[C:1]([NH2:2])[C:3]#CC(C)C>>C=[C:1]=[NH:2].CC(C)C#[CH:3]
broken C1-C3, N2-H4; formed C3-H4
ΔE 32.5 ± 0.6 kcal/mol

* * *

CN(O)C([CH3:1])=[S:2]>>CN(O)C(=[CH2:1])[SH:2]
broken C1-H3; formed S2-H3
ΔE 21.3 ± 0.4 kcal/mol

CC(=[S:1])[N:2](O)[CH3:3]>>C/C([S:1][CH3:3])=[N:2]\O
broken N2-C3; formed S1-C3
ΔE 0.6 ± 0.4 kcal/mol

CC(=S)[N:1]([CH3:2])[OH:3]>>CC(=S)[N:1]=[CH2:2].[OH2:3]
broken N1-O3, C2-H4; formed O3-H4
ΔE -9.8 ± 0.4 kcal/mol

CC(=S)N([CH3:1])[OH:2]>>CC(=S)[N+](=[CH2:1])[O-:2].[H:3][H:4]
broken C1-H3, O2-H4; formed H3-H4
ΔE 52.4 ± 0.4 kcal/mol

C[C:1](=[S:2])[N:3](C)[OH:4]>>C[C:1][SH:2].C[N:3]=[O:4]
broken C1-N3, O4-H5; formed S2-H5
ΔE 89.5 ± 0.4 kcal/mol